Lowest calculated barriers found (gas phase, electronic energies; products apart; closed-shell steps only)

Start: OSC1COC=NO1

| product | barrier (kJ/mol) | reaction energy (kJ/mol) |
|---|---|---|
| C1O[C@H]2NO[C@@H]1SO2 | 183 ± 2 | 34 ± 2 |
| OSCC1OC=NO1 | 239 ± 2 | -20 ± 2 |
| C=CSO.O=CN=O | 256 ± 3 | 165 ± 9 |
| C1=CON=CO1.OS | 267 ± 2 | 130 ± 2 |
| OCC1ON=COS1 | 299 ± 2 | 22 ± 2 |
| OSC1CO[C]NO1 | 307 ± 2 | 134 ± 2 |
| C=C(ONC=O)SO | 331 ± 2 | 21 ± 2 |
| O=NCO/C=C/SO | 376 ± 2 | 127 ± 2 |

* * *

Start: CC[C@]1(CF)C[C@]1(O)F

| product | barrier (kJ/mol) | reaction energy (kJ/mol) |
|---|---|---|
| CCC1(CF)CC1=O.F | 219 ± 3 | 82 ± 3 |
| CCC(C)(CF)C(=O)F | 278 ± 3 | -129 ± 3 |
| CC/C(CF)=C(/O)CF | 278 ± 9 | -10 ± 3 |
| CC/C(=C\F)C(C)(O)F | 292 ± 3 | -54 ± 3 |
| CC/C(CF)=C(\F)CO | 337 ± 9 | 2 ± 3 |
| CCC1(CF)C=C1F.O | 370 ± 3 | 204 ± 3 |

* * *

Start: C=C1NCNCC1C(=O)OC

| product | barrier (kJ/mol) | reaction energy (kJ/mol) |
|---|---|---|
| C=NCC(C(C)=N)C(=O)OC | 225 ± 3 | 36 ± 3 |
| COC(=O)C1CNCN=C1C | 259 ± 3 | -26 ± 3 |
| C=C1NC[NH2+]C/C1=C(\[O-])OC | 261 ± 3 | 176 ± 3 |
| C=NC(=C)C(CN)C(=O)OC | 280 ± 3 | 64 ± 3 |
| C=NCC(C(=C)N)C(=O)OC | 283 ± 3 | 43 ± 3 |
| COC(=O)C1=C(C)NCNC1 | 308 ± 3 | -29 ± 3 |
| C=NCNC(=C)CC(=O)OC | 442 ± 3 | 80 ± 3 |